Loss of hydrogen fluoride, calculated (electronic energies, gas phase; products apart; from a machine-learned potential, ±0.02 eV)

(barrier, reaction energy; eV)
- OC1(F)OCO1 → F.O=C1OCO1: 1.44, -0.22
- COC#COC(O)(F)/N=C\F → COC#COC(=O)/N=C\F.F: 1.64, +0.01
- C=CC(N)(F)OC → C=C=C(N)OC.F: 1.74, +1.54
- C=C(C)C#CC(F)S → C=C(C)C#CC=S.F: 2.00, +0.27
- C[C@@H]1OC(=S)[C@@](O)(F)[C@@]1(C)O → C[C@@H]1OC(=S)C(=O)[C@@]1(C)O.F: 2.09, +0.55